Loss of hydrogen fluoride, calculated reaction energy and barrier (gas phase, no zero-point energy; products apart; closed-shell steps only; machine-learned potential, ±3 kJ/mol)

(reaction energy, barrier; kJ/mol)
- CCN(O)C(C)(F)CC → CC/C(C)=[N+](/[O-])CC.F: 52, 84
- COC1(F)C=CSC(=N)S1 → COC1=C=CSC(=N)S1.F: 172, 266
- CC[C@](C)(OC)[C@@H](C)F → C=CC(C)(CC)OC.F: 66, 253
- C=C(F)C(C)/N=C/CC → C#CC(C)/N=C/CC.F: 119, 314
- CC[Si@H]1NCC[C@@H]1[C@](N)(O)F → CC[Si@H]1NCC[C@@H]1C(N)=O.F: -12, 95
- CC[C@H](F)[C@@H](Cl)CO → CC/C=C(/Cl)CO.F: 65, 263
- CC(F)(S)SCCBr → CC(=S)SCCBr.F: 6, 166
- CNN(C)CCF → CN1CCCN1.F: -28, 383
- CSCC(C)(F)C=C=S → CSCC(C)=C=C=S.F: 89, 258
- NC(F)OCCF → C=COC(N)F.F: 45, 285